Computed reactions, easiest found (gas phase, no zero-point energy; products apart; closed-shell steps only; from a machine-learned potential)

product, barrier, reaction energy (kcal/mol)

C=CC(C#CC)OC(=O)CCOC
C=CC=C=C(C)OC(=O)CCOC	46 ± 1	-2 ± 1  ([3,3] sigmatropic shift)
C#C.CC=C=COC(=O)CCOC	73 ± 1	42 ± 1  (loss of acetylene)
C=C[C@@H]1C=C(C)[C@@H](COC)C(=O)O1	78 ± 2	-29 ± 1

* * *

C=C(O)/C=C\C#N
N#CC1C=C(O)C1	46 ± 1	9 ± 1  (ring closure (ring of 4))
OC1=CC=C=NC1	60 ± 2	48 ± 1  (ring closure (ring of 6))

* * *

C=CC(=C)/C=C\C#N
C=CC1=CC(C#N)C1	43 ± 1	6 ± 1  (ring closure (ring of 4))
C=C1[C@@H]2[C@H]1CC1=N[C@@H]12	74 ± 1	61 ± 1
C1=CC2=NCC=C1C2	84 ± 1	74 ± 1

* * *

CCN(N)C(C)(Br)N(C)C
C/C=N/C(C)(Br)N(C)C.N	70 ± 2	-12 ± 1  (loss of ammonia)
C=NC.CC[NH+](N)[C-](C)Br	84 ± 1	72 ± 1
CCN(NC)[C-](Br)[NH+](C)C	110 ± 1	57 ± 1